Isomers, calculated energies in kcal/mol (electronic energies, gas phase; best shapes found; machine-learned potential, ±0.7 kcal/mol)

isomer,energy
OC(S)Cc1ccccc1,0
O[C@H]1CC2=CC=CC[C@H]2S1,16
S[C@H]1CC2=CC=CC[C@@H]2O1,28
O[C@H]1C[C@]2(C=CC=CC2)S1,30
OC1(S)CC12C=CCC=C2,41
S[C@H]1C[C@@]2(C=CC=CC2)O1,42

---

isomer,energy
CC(S)N=S=O,0
CC(S)[N+](=O)[S-],37
CC(S)N1OS1,64

---

isomer,energy
CC1=NC(CO)CO1,0
CC(=N)OCC(C)=O,0
CC(=N)OCCC=O,6
CC(=N)O/C=C/CO,17
CC(=N)OCC1CO1,29

---

isomer,energy
C/C(=C(O)/C(Cl)=N\F)C(O)F,0
CC(=C(\O)F)/C(O)=C(/Cl)NF,4
C[C@]1([C@@H](O)/C(Cl)=N\F)O[C@@H]1F,15

---

isomer,energy
CC/C(C#CN)=C(/[O-])C=[NH2+],0
CC[C@]1(C#CN)C(=O)[C@H]1N,12
CC[C@]1(C#C[NH-])C(=O)[C@H]1[NH3+],50

---

isomer,energy
C=C=CNC(=O)CC(F)(F)F,0
C#CCOC(=N)CC(F)(F)F,19
C#CCO/C(N)=C/C(F)(F)F,27
NC1(CC(F)(F)F)C=C=CO1,50

---

isomer,energy
C[C@H]1CCS[C@]2(C)[SiH2]CC[C@H]12,0
C[C@@H](CC=S)[C@H]1CC[SiH2][C@@H]1C,20
C=C1[SiH2]CC[C@@H]1[C@@H](C)CCS,22

---

isomer,energy
CC1=C(F)N(CN)SC1,0
CC1=C(F)N(N)CSC1,12
CC1CSC[N+]([NH-])=C1F,27
CC1=C(F)N([NH3+])[CH-]SC1,82

---

isomer,energy
N=C(CCC(=O)O)OCCO,0
OCCOC1=NC(O)(O)CC1,7
N/C(=C/CC(=O)O)OCCO,13
NC1(OCCO)CC=C(O)O1,26

---

isomer,energy
C#CCCC(=N)OCCF,0
C=C1CC1C(=N)OCCF,4
C=C=CNC(=C)OCCF,17
FCCOC12CCC1=CN2,41